Lowest calculated barriers found (electronic energies, gas phase; relative to separate molecules; products apart, ions in contact; closed-shell steps only; from a machine-learned potential)

CSN(C)CF.C[SiH2]C(=S)Cl
  CN(CF)[SiH](C)C(=S)Cl.CS   activation energy 51.3 ± 0.9 kcal/mol; ΔE -30.8 ± 0.8 kcal/mol

---

CC#CC(=O)F
  CC(F)=C=C=O   activation energy 55.5 ± 0.4 kcal/mol; ΔE 9.4 ± 0.4 kcal/mol
  C=C=C=C(O)F   activation energy 67.4 ± 0.4 kcal/mol; ΔE 31.9 ± 0.4 kcal/mol
  C=C=C=C=O.F   activation energy 68.2 ± 0.4 kcal/mol; ΔE 33.4 ± 0.4 kcal/mol

---

CN1OC(Cl)OC1=O
  CN(OC=O)C(=O)Cl   activation energy 36.5 ± 0.6 kcal/mol; ΔE 0.2 ± 0.6 kcal/mol
  CN1OC1=O.O=CCl   activation energy 54.3 ± 0.6 kcal/mol; ΔE 34.5 ± 0.6 kcal/mol
  C=NC(=O)OC(O)Cl   activation energy 66.1 ± 0.6 kcal/mol; ΔE -20.8 ± 0.6 kcal/mol
  C=N.O=C=O.O=CCl   activation energy 71.8 ± 0.6 kcal/mol; ΔE -23.4 ± 0.6 kcal/mol

---

NCC1=CCCC(=O)S1
  NC/C(S)=C/CC=C=O   activation energy 64.3 ± 0.6 kcal/mol; ΔE 30.9 ± 0.6 kcal/mol
  C=C=O.C=CC(=S)CN   activation energy 66.1 ± 0.6 kcal/mol; ΔE 48.1 ± 0.6 kcal/mol
  NCC(=S)CCC=C=O   activation energy 67.5 ± 0.6 kcal/mol; ΔE 28.1 ± 0.6 kcal/mol
  NCC1=CCC=C(O)S1   activation energy 69.8 ± 0.6 kcal/mol; ΔE 17.0 ± 0.6 kcal/mol
  NCC(=S)/C=C\CC=O   activation energy 69.9 ± 0.7 kcal/mol; ΔE 28.4 ± 0.6 kcal/mol
  OC12CCC=C(CN1)S2   activation energy 70.0 ± 0.6 kcal/mol; ΔE 36.2 ± 0.7 kcal/mol
  NC/C([S-])=C/CCC#[O+]   activation energy 71.3 ± 2.1 kcal/mol; ΔE 62.1 ± 2.1 kcal/mol
  C=N.O=C1CCC=CS1   activation energy 87.8 ± 0.6 kcal/mol; ΔE 24.5 ± 0.6 kcal/mol

---

C=C1NO1
  O=C1CN1   activation energy 14.3 ± 2.1 kcal/mol; ΔE -41.6 ± 0.3 kcal/mol
  C=C=[NH+][O-]   activation energy 49.3 ± 0.3 kcal/mol; ΔE 13.0 ± 0.3 kcal/mol
  C=C1[N-][OH+]1   activation energy 50.3 ± 2.0 kcal/mol; ΔE 34.5 ± 0.3 kcal/mol
  C1C2ON12   activation energy 71.9 ± 0.3 kcal/mol; ΔE 14.4 ± 0.3 kcal/mol

---

CC(=O)[O+]1CC1
  CC1=[O+]CCO1   activation energy 21.4 ± 0.2 kcal/mol; ΔE -40.7 ± 0.2 kcal/mol
  C=COC(C)=[OH+]   activation energy 26.1 ± 0.2 kcal/mol; ΔE -24.5 ± 0.2 kcal/mol
  C=C(O)[O+]1CC1   activation energy 86.5 ± 0.3 kcal/mol; ΔE 22.4 ± 0.2 kcal/mol

---

CCC(CO)(NC)OC
  CC/C(CO)=N/C.CO   activation energy 53.4 ± 0.7 kcal/mol; ΔE 16.5 ± 0.6 kcal/mol
  CC/C(=N/C)OC.CO   activation energy 99.7 ± 0.6 kcal/mol; ΔE 14.5 ± 0.6 kcal/mol
  CC/C(=N\C)OC.CO   activation energy 111.7 ± 0.6 kcal/mol; ΔE 10.7 ± 0.6 kcal/mol

---

C=NCC(/C=C/S)C(C)C
  C=NCC(CC=S)C(C)C   activation energy 59.5 ± 0.7 kcal/mol; ΔE 0.2 ± 0.7 kcal/mol
  C=C(/C=C/S)C(C)C.C=N   activation energy 64.9 ± 0.7 kcal/mol; ΔE 16.2 ± 0.7 kcal/mol
  CC(C)[C@H]1CNC[C@@H]1[C]S   activation energy 69.2 ± 0.8 kcal/mol; ΔE 30.7 ± 0.7 kcal/mol
  C=NC[C@H]1[C@H](CS)C1(C)C   activation energy 78.4 ± 2.1 kcal/mol; ΔE 5.3 ± 0.7 kcal/mol
  C[C@H]1CCNC[C@H]1/C=C/S   activation energy 95.7 ± 0.7 kcal/mol; ΔE -15.7 ± 0.7 kcal/mol

---

CC/C(P)=C(/O)F
  CCC(P)=C=O.F   activation energy 46.2 ± 0.5 kcal/mol; ΔE 6.4 ± 0.5 kcal/mol
  CCC(P)C(=O)F   activation energy 55.3 ± 0.5 kcal/mol; ΔE -22.4 ± 0.5 kcal/mol

---

C/C(=C/O)CN
  C=C(C)C=O.N   activation energy 30.9 ± 0.4 kcal/mol; ΔE 6.4 ± 0.4 kcal/mol
  C/C=C/O.C=N   activation energy 108.3 ± 0.4 kcal/mol; ΔE 27.6 ± 0.4 kcal/mol

---

CC1=CON1Cl.ClC1C=NCO1
  CC1=NOC1.ClC1=[O+]CN=C1.[Cl-]   activation energy 42.3 ± 2.2 kcal/mol; ΔE 22.5 ± 2.2 kcal/mol

---

CCCCC#COC(O)=S
  CCCCC=C=O.O=C=S   activation energy 23.4 ± 0.7 kcal/mol; ΔE -42.7 ± 0.7 kcal/mol
  CCCCC#COC(=O)S   activation energy 30.2 ± 0.7 kcal/mol; ΔE -6.0 ± 0.7 kcal/mol
  CCCCC#CO.O=C=S   activation energy 38.1 ± 0.7 kcal/mol; ΔE -13.2 ± 0.7 kcal/mol
  CCCC=C=C(S)O[C]O   activation energy 79.8 ± 0.7 kcal/mol; ΔE 31.2 ± 0.7 kcal/mol